Reactions found by calculation (gas phase, electronic energies; reactants and products apart; closed-shell steps only; machine-learned potential)

CCC1([SH:1])NN1.CNO[C:3](F)=[CH2:2]>>CCC1([S:1][C:3](F)(ONC)[CH3:2])NN1
broken S1–H4; formed S1–C3, H4–C2
activation energy 36.3 ± 0.8 kcal/mol; ΔE = -27.1 ± 0.8 kcal/mol

C=[C:1]1C(CCC)=C(Br)[CH2:2]1>>C=[C:1]=C(CCC)C(Br)=[CH2:2]
broken C1–C2
activation energy 41.5 ± 0.6 kcal/mol; ΔE = 8.6 ± 0.6 kcal/mol

C=C1C[C:1](Br)=C1[CH2:2][CH2:3][CH3:4]>>C=C1C[CH:1](Br)C1=[CH2:2].[CH2:3]=[CH2:4]
broken C2–C3, C4–H5; formed C1–H5
activation energy 60.2 ± 0.6 kcal/mol; ΔE = 28.2 ± 0.6 kcal/mol

CCCC1=C(Br)[CH2:3][C:2]1=[CH2:1]>>CCC/C(=C(\Br)[CH3:3])[C:2]#[CH:1]
broken C1–H4, C2–C3; formed C3–H4
activation energy 106.2 ± 0.7 kcal/mol; ΔE = 5.7 ± 0.6 kcal/mol

CC1=[N:1]CC([SH:2])OC1=C=O>>CC1=C(C#[O+])OC([S-:2])C[NH:1]1
broken S2–H3; formed N1–H3
activation energy 33.9 ± 0.7 kcal/mol; ΔE = 19.2 ± 0.7 kcal/mol

CC1=NC[CH:1]([SH:2])[O:3]C1=[C:4]=O>>C/C(=N/C[CH:1]=[S:2])C(=[O:3])[CH:4]=O
broken C1–O3, S2–H5; formed C4–H5
activation energy 41.5 ± 0.7 kcal/mol; ΔE = 5.8 ± 0.7 kcal/mol

CC1=NC[CH:1]([SH:2])[O:3]C1=C=O>>C/C(=N/C[CH:1]=[S:2])C(=C=O)[OH:3]
broken C1–O3, S2–H4; formed O3–H4
activation energy 47.6 ± 0.7 kcal/mol; ΔE = 14.7 ± 0.7 kcal/mol

CC1=N[CH2:1]C(S)OC1=[C:2]=O>>CC1=C([CH:2]=O)OC(S)[CH:1]=N1
broken C1–H3; formed C2–H3
activation energy 58.5 ± 0.7 kcal/mol; ΔE = -8.3 ± 0.7 kcal/mol

C[C:1]1=N[CH2:2][CH:3]([SH:4])OC1=C=O>>C[CH:1](N=[CH2:2])C(=C=O)O[CH:3]=[S:4]
broken C2–C3, S4–H5; formed C1–H5
activation energy 68.1 ± 0.7 kcal/mol; ΔE = 21.2 ± 0.7 kcal/mol

CC1=NCC([SH:1])O[C:2]1=[C:3]=O>>CC1=NC[C@H]2O[C@H:2]1[C:3](=O)[S:1]2
broken S1–H4; formed S1–C3, C2–H4
activation energy 68.2 ± 0.7 kcal/mol; ΔE = 51.7 ± 0.8 kcal/mol

C/C(C=[CH2:1])=C(\SN)[O:2][CH3:3]>>C/C(=C/[CH2:1][CH3:3])C(SN)=[O:2]
broken O2–C3; formed C1–C3
activation energy 50.6 ± 2.1 kcal/mol; ΔE = -28.7 ± 0.6 kcal/mol

C/C(=C(/O[CH3:3])SN)[CH:2]=[CH2:1]>>CC1=C(SN)O[CH2:3][CH:2]1[CH3:1]
broken C3–H4; formed C1–H4, C2–C3
activation energy 92.0 ± 0.7 kcal/mol; ΔE = -18.8 ± 0.6 kcal/mol

OC[C:1](NO)([OH:2])[OH:3]>>OC[C:1](NO)=[O:3].[OH2:2]
broken C1–O2, O3–H4; formed O2–H4
activation energy 42.3 ± 0.5 kcal/mol; ΔE = 1.2 ± 0.5 kcal/mol

OC[C:1](O)([OH:2])[NH:3]O>>OC[C:1](O)=[O:2].O[NH2:3]
broken C1–N3, O2–H4; formed N3–H4
activation energy 49.5 ± 0.5 kcal/mol; ΔE = 2.3 ± 0.5 kcal/mol

OC[C:1](O)([OH:2])[NH:3]O>>OC/[C:1](O)=[N:3]/O.[OH2:2]
broken C1–O2, N3–H4; formed O2–H4
activation energy 52.1 ± 0.5 kcal/mol; ΔE = 3.9 ± 0.5 kcal/mol

OC[C:1](O)([OH:2])[NH:3]O>>OC/[C:1](O)=[N:3]\O.[OH2:2]
broken C1–O2, N3–H4; formed O2–H4
activation energy 58.5 ± 0.5 kcal/mol; ΔE = 8.1 ± 0.5 kcal/mol

O[CH2:1][C:2](O)([OH:3])[NH:4][OH:5]>>O[CH2:1][NH:4][C:2](O)=[O:3].[OH2:5]
broken C1–C2, O3–H6, N4–O5; formed C1–N4, O5–H6
activation energy 61.6 ± 0.5 kcal/mol; ΔE = -52.4 ± 0.5 kcal/mol

ONC(O)([CH2:2][OH:1])[OH:3]>>ONC1(O)[CH2:2][O:3]1.[OH2:1]
broken O1–C2, O3–H4; formed O1–H4, C2–O3
activation energy 74.8 ± 0.5 kcal/mol; ΔE = 30.6 ± 0.5 kcal/mol

C=C/C(=C(\Cl)C=[CH2:2])[NH2:1]>>C=CC(/C(Cl)=C\[CH3:2])=[NH:1]
broken N1–H3; formed C2–H3
activation energy 35.6 ± 0.6 kcal/mol; ΔE = 1.8 ± 0.6 kcal/mol